Isomers, calculated energies in kcal/mol (electronic energies, gas phase; best shapes found; ±0.6 kcal/mol)

isomer,energy
CNC1=CNCC1=N,0.0
C/N=C1\CNCC1=N,5.2
C/N=C1/CNCC1=N,8.5
C=NCC(=C=N)NC,35.4
CNC12CN1CC2=N,35.6
C=[N+]1CC(=N)[C-]1NC,45.5
C[NH+]1C(=N)CN2C[C-]21,80.9

isomer,energy
C=C1C(=O)CNCN1C,0.0
CC1=C(O)C=NCN1C,3.1
C=C1C(O)=CNCN1C,6.3
C=N/C=C(O)\C(C)=N\C,9.7
CC1=[N+](C)CNC=C1[O-],19.4
C=C1C(O)=C[N-]C[NH+]1C,40.3

isomer,energy
CC1=CNCC1(C)N,0.0
CN/C=C(/C)C(C)=N,3.7
C[C@@]12CNC[C@]1(C)N2,10.7
C[C@@H]1[C@@H]2NC[C@@]1(C)N2,18.1

isomer,energy
NCCCC(=O)[O-],0.0
NCC/C=C(\[O-])O,22.2
[O-]C1(O)CCCN1,28.3